Computed reactions, easiest found (gas phase, no zero-point energy; reactants and products apart; closed-shell steps only)

CP/C=C(/Cl)NSC

| product | barrier (kcal/mol) | reaction energy (kcal/mol) | kind |
|---|---|---|---|
| C=S.CPCC(=N)Cl | 40 ± 1 | +12 ± 1 |  |
| CPC=C=NSC.Cl | 43 ± 1 | +20 ± 1 | loss of hydrogen chloride |
| C/P=C/C(=N)Cl.CS | 48 ± 2 | +5 ± 1 | loss of methanethiol |
| C/P=C/C(Cl)=N/SC.[H][H] | 49 ± 1 | +25 ± 1 | loss of hydrogen |
| C.CS/N=C(\Cl)C=P | 54 ± 1 | +13 ± 1 | loss of methane |

---

N#CC(N)(Cl)C#CF

| product | barrier (kcal/mol) | reaction energy (kcal/mol) | kind |
|---|---|---|---|
| N#CC(N)=C=C(F)Cl | 31 ± 1 | -22 ± 1 | [1,3] shift of a group |
| Cl.N#CC(=N)C#CF | 31 ± 1 | +9 ± 1 | loss of hydrogen chloride |
| N#C/C(N)=C(\Cl)[C]F | 33 ± 1 | +2 ± 1 | [1,2] shift of a group |
| N#CC1(Cl)[C-]=C(F)[NH2+]1 | 45 ± 1 | +38 ± 1 | ring closure (ring of 4) |
| N#C/C([C]F)=C(/N)Cl | 57 ± 1 | -7 ± 1 | [1,2] shift of a group |

---

C#CC=C=NC.O=C(F)/C=C\F

| product | barrier (kcal/mol) | reaction energy (kcal/mol) | kind |
|---|---|---|---|
| CN=C=CC1=CC(F)C=C(F)O1 | 21 ± 1 | -39 ± 1 | [4+2] cycloaddition |
| C#C/C=C(/N=C)C(O)(F)/C=C\F | 49 ± 1 | -9 ± 1 | addition |

---

C[C@@]1([C@H](F)C(=O)F)N[C@@H](O)O1

| product | barrier (kcal/mol) | reaction energy (kcal/mol) | kind |
|---|---|---|---|
| CC(=O)C(F)C(=O)F.N=CO | 38 ± 1 | +1 ± 1 | retro-[2+2] cycloaddition |
| CC(=N)C(F)C(=O)F.O=CO | 43 ± 1 | -6 ± 1 | retro-[2+2] cycloaddition |
| C[C@](O)(NC=O)[C@H](F)C(=O)F | 46 ± 1 | -22 ± 1 |  |

---

COB1CNN1.FC1=C(S)CC1

| product | barrier (kcal/mol) | reaction energy (kcal/mol) | kind |
|---|---|---|---|
| COB1NNC[C@@]2(F)CC[C@@]12S | 37 ± 1 | -58 ± 1 |  |

---

CC/C(CN=O)=N/C(=N)F

| product | barrier (kcal/mol) | reaction energy (kcal/mol) | kind |
|---|---|---|---|
| C=C(CC)/N=C(/F)NN=O | 25 ± 1 | +4 ± 1 | [1,5] shift of a group |
| CCc1cnoc(=N)n1.F | 41 ± 1 | -15 ± 1 | loss of hydrogen fluoride |
| CC/C(=C\N=O)N=C=N.F | 42 ± 1 | +9 ± 1 | loss of hydrogen fluoride |

---

CC1(O)ON=C/C1=C/N

| product | barrier (kcal/mol) | reaction energy (kcal/mol) | kind |
|---|---|---|---|
| Cc1oncc1C=N.O | 33 ± 1 | +1 ± 1 | loss of water |
| CC(=O)C(/C=N\O)=C\N | 45 ± 1 | -1 ± 1 |  |
| CC1(O)ON[C]/C1=C/N | 70 ± 1 | +33 ± 1 | [1,2] hydrogen shift |
| CC(=O)O/N=C\C=C\N | 76 ± 1 | 0 ± 1 |  |
| C.N/C=C1/C=NOC1=O | 77 ± 1 | -9 ± 1 | loss of methane |

---

CC#CN(OC)OC(C)O

| product | barrier (kcal/mol) | reaction energy (kcal/mol) | kind |
|---|---|---|---|
| C=O.CC=C=NOC(C)O | 23 ± 1 | -32 ± 1 | loss of formaldehyde |
| CC(=O)O.CC=C=NOC | 24 ± 1 | -54 ± 1 | loss of acetic acid |

---

C[C@@H]1C[C@]1(F)CCl

| product | barrier (kcal/mol) | reaction energy (kcal/mol) | kind |
|---|---|---|---|
| C=C(F)CC(C)Cl | 62 ± 1 | -11 ± 1 |  |
| C=C(F)C(C)CCl | 66 ± 1 | -9 ± 1 |  |
| CC1C/C1=C\Cl.F | 70 ± 1 | +23 ± 1 | loss of hydrogen fluoride |
| CCC/C(F)=C/Cl | 74 ± 2 | -6 ± 1 |  |
| CC1C=C1CCl.F | 78 ± 1 | +37 ± 1 | loss of hydrogen fluoride |
| CC1=C(CCl)C1.F | 79 ± 1 | +34 ± 1 | loss of hydrogen fluoride |

---

BCC1(Cl)[BH2-][SH+]1.CCB1CC1

| product | barrier (kcal/mol) | reaction energy (kcal/mol) | kind |
|---|---|---|---|
| CCB1CC1BCC1(Cl)[BH2-][SH+]1.[H][H] | 17 ± 1 | -11 ± 1 |  |

---

COC([SiH3])=S.OC1=C2CC12O

| product | barrier (kcal/mol) | reaction energy (kcal/mol) | kind |
|---|---|---|---|
| CO[C@@]([SiH3])(S)[C@]1(O)C2=C[C@@]21O | 20 ± 1 | -8 ± 1 | addition |
| CO[C@@H]([SiH3])S[C@]1(O)C2=C[C@@]21O | 24 ± 1 | -3 ± 1 | addition |
| CO.OC12CC1=C2OC([SiH3])=S | 37 ± 1 | +11 ± 1 |  |
| COC=S.OC12CC1=C2O[SiH3] | 47 ± 1 | -22 ± 1 |  |

---

O[C@@H]1C=C[C@@H](S)C1

| product | barrier (kcal/mol) | reaction energy (kcal/mol) | kind |
|---|---|---|---|
| OC1=CC=CC1.S | 49 ± 1 | +14 ± 1 | loss of hydrogen sulfide |
| O[C@H]1C[C@@H]2S[C@@H]2C1 | 56 ± 1 | -4 ± 1 |  |
| O[C@H]1C[C@H]2C[C@@H]1S2 | 56 ± 2 | +5 ± 1 |  |
| O.SC1=CC=CC1 | 62 ± 1 | +7 ± 1 | loss of water |
| C=CC(S)CC=O | 76 ± 2 | +9 ± 1 |  |
| CC(O)/C=C\C=S | 78 ± 1 | +12 ± 1 |  |
| CC(S)/C=C\C=O | 88 ± 1 | +5 ± 1 |  |